Computed reactions, easiest found (gas phase, electronic energies; relative to separate molecules; products apart, ions in contact; closed-shell steps only; machine-learned potential)

# O=C(O)Cc1cccs1.O=CO

| product | reaction energy (kJ/mol) | barrier (kJ/mol) |
|---|---|---|
| O=COC(O)(O)Cc1cccs1 | +4 ± 4 | 150 ± 4 |
| O=COC1C=C(CC(=O)O)SC1 | +15 ± 4 | 169 ± 4 |

# Br.CC#CCC(=O)O

| product | reaction energy (kJ/mol) | barrier (kJ/mol) |
|---|---|---|
| C/C(Br)=C\CC(=O)O | -128 ± 2 | 131 ± 2 |
| C/C=C(/Br)CC(=O)O | -124 ± 2 | 152 ± 2 |

# OC/C=C/CF

| product | reaction energy (kJ/mol) | barrier (kJ/mol) |
|---|---|---|
| C=CC(F)CO | -12 ± 2 | 270 ± 2 |
| FCCC1CO1 | +37 ± 2 | 294 ± 2 |
| OC[C@@H]1C[C@H]1F | +30 ± 2 | 306 ± 9 |
| C=C/C=C/O.F | +16 ± 2 | 317 ± 2 |
| C=C=CCO.F | +94 ± 2 | 317 ± 2 |
| C=C/C=C\O.F | +17 ± 2 | 321 ± 2 |
| C=C=CCF.O | +94 ± 2 | 333 ± 2 |
| O[C@@H]1C[C@H]1CF | +21 ± 2 | 338 ± 9 |
| C=C/C=C/F.O | +32 ± 2 | 359 ± 2 |
| C=C/C=C\F.O | +30 ± 2 | 359 ± 2 |
| FCC1CCO1 | +31 ± 2 | 402 ± 2 |

# Br.C[Si](C)(C)CC(=O)O

| product | reaction energy (kJ/mol) | barrier (kJ/mol) |
|---|---|---|
| C[Si](C)(C)CC(O)=[OH+].[Br-] | -33 ± 3 | -24 ± 3 |
| C[Si](C)(C)CC(O)(O)Br | +37 ± 3 | 91 ± 3 |
| CC(=O)O.C[Si](C)(C)Br | -106 ± 3 | 163 ± 3 |

# O=C(O)CF.c1ccoc1

| product | reaction energy (kJ/mol) | barrier (kJ/mol) |
|---|---|---|
| O=C(CF)OC1CC=CO1 | -7 ± 3 | 150 ± 3 |
| O=C(CF)OC1C=COC1 | +7 ± 3 | 155 ± 3 |
| O/C(=C\F)OC1C=COC1 | +120 ± 3 | 225 ± 3 |
| O/C(=C\F)OC1CC=CO1 | +100 ± 3 | 228 ± 3 |
| O=C(O)[C@@H](F)[C@@H]1C=CCO1 | -22 ± 3 | 246 ± 3 |
| O=C(O)[C@@H](F)[C@H]1C=CCO1 | -23 ± 3 | 253 ± 3 |
| OC(O)(CF)c1ccco1 | -15 ± 3 | 306 ± 3 |

# CS(=O)(=O)CC(=O)O.O=[O+][O-]

| product | reaction energy (kJ/mol) | barrier (kJ/mol) |
|---|---|---|
| CS(=O)(=O)CC1(O)OOOO1 | +83 ± 3 | 138 ± 3 |